Isomers by computed energy, kcal/mol (gas phase, no zero-point energy; best shapes found; machine-learned potential)

N=C[SiH](F)C=O < O=C[Si@@H]1N[C@@H]1F < O/C=[Si-]/[NH+]=C/F
0.0, 48.9 ± 0.4, 66.5 ± 0.4

CC(Cl)/C=C/C(C)(C)C < C=C(C)[C@H](C)C[C@@H](C)Cl < C[C@@H](Cl)C[C@H]1CC1(C)C
0.0, 1.9 ± 0.6, 6.3 ± 0.6

CCCC(C)C(=N)SSC < CCC/C(C)=C(/N)SSC < CCC/C(C)=C(/[NH2+]C)S[S-]
0.0, 6.2 ± 0.7, 27.6 ± 0.7

C/C(=C/N=O)CC(=O)C(C)N < CC(=C=NO)CC(=O)C(C)N < C[C@H](C#[N+]O)/C=C(\[O-])[C@@H](C)N
0.0, 5.2 ± 0.8, 58.4 ± 2.1